Computed reactions, easiest found (gas phase, no zero-point energy; products apart)

CC(C)[C@@H](S)[C@H](O)Cl

| product | barrier (kcal/mol) | reaction energy (kcal/mol) | kind |
|---|---|---|---|
| CC(C)C(S)C=O.Cl | 33.7 ± 0.6 | 12.4 ± 0.6 | loss of hydrogen chloride |
| CC(C)/C(S)=C/O.Cl | 47.6 ± 0.6 | 19.6 ± 0.6 | loss of hydrogen chloride |
| CCC.OC(Cl)C=S | 76.1 ± 0.6 | 26.0 ± 0.6 |  |
| CC(C)/C(S)=C\Cl.O | 77.8 ± 0.6 | 20.3 ± 0.6 | loss of water |
| CC(C)/C=C(/O)Cl.S | 78.7 ± 2.1 | 22.9 ± 0.6 | loss of hydrogen sulfide |